Loss of ethane, calculated reaction energy (gas phase, no zero-point energy; products apart; closed-shell steps only)

reaction energy in kJ/mol
CCO/C=C(/C=O)CC>>CC.CC=C(C=O)C=O  43 ± 2
CCC/C(SC)=C(\N)[SiH2]CF>>C=C(SC)C(=N)[SiH2]CF.CC  106 ± 3
CCP(N)NC>>CC.CNP=N  76 ± 2
CCP(N)NC>>C/N=P/N.CC  74 ± 2
BC#CC(O)(CC)N=C>>BC#CC(=O)N=C.CC  42 ± 3
CCN(N)C(C)(O)CC>>CC.CCN(N)C(C)=O  -16 ± 3
CCC(O)(Cl)C(C)=O>>CC.CC(=O)C(=O)Cl  70 ± 2
BCC(N)(C=S)CC>>CC.S=CC1=[NH+][BH2-]C1  36 ± 2
CCC(N)CCOC>>CC.COCCC=N  74 ± 2
CCC(P)(C#N)NC=O>>CC.N#C/C(P)=N\C=O  135 ± 3
CCC(N)CCOC>>CC.COC/C=C\N  76 ± 2
CCC(N)CCOC>>CC.COC/C=C/N  82 ± 2